Calculated relative energies of isomers, kJ/mol (gas phase, electronic energies; best shapes found; from a machine-learned potential, ±3 kJ/mol)

C[Si](C)(C)CNC(=O)CC#N < C[Si](C)(C)CN/C(O)=C\C#N < C[Si](C)(C)CNC(=O)C=C=N < C[Si](C)(C)C[NH2+]/C([O-])=C\C#N
0, 73, 102, 119

S=C1NCC(=C=CCl)O1 < OC(=C=CCl)CN=C=S < SC1=NCC(=C=CCl)O1
0, 22, 33

O=c1ccn(B(O)O)c(=O)[nH]1 < O=c1cc(B(O)O)[nH]c(=O)[nH]1 < O=c1cc(B(O)O)nc(O)[nH]1 < O=c1nc(O)cc(B(O)O)[nH]1 < O=C1N=CC(B(O)O)C(=O)N1 < O=c1cc(B(O)O)[nH]c(O)n1 < O=C1CC(B([O-])O)=[NH+]C(=O)N1 < O=C1CC(B(O)O)=[NH+]C([O-])=N1
0, 82, 138, 139, 161, 163, 253, 276

CO[C@@H]1SC/C(=N/C=O)[C@H]1S < CO[C@@H]1SC/C(=N/C=O)[C@@H]1S < COC1SCC(/N=C\O)=C1S < COC1SC/C(=N/CO)C1=S < COC(SC)C(S)=C=NC=O
0, 4, 7, 77, 134

O=C([SiH3])C1CCCC1 < OC([SiH3])=C1CCCC1 < [SiH3]C1=CCCCCO1 < C=CCC/C=C(\O)[SiH3] < OC(=[SiH2])C1CCCC1
0, 13, 48, 88, 111

CSC1NC(=O)NC1=O < CSC1NC(=O)N=C1O < CSC(N=C=O)C(N)=O < CSC1N=C(O)NC1=O < CSC1NC(O)=NC1=O < CSc1[nH]c(=O)[nH]c1O < O=C1N[C@@]2(O)CS[C@@H]1N2 < CSC(N)C(=O)N=C=O
0, 61, 67, 69, 71, 75, 80, 109